Calculated relative energies of isomers, kcal/mol (electronic energies, gas phase; best shapes found; machine-learned potential, ±0.6 kcal/mol)

| isomer | energy |
|---|---|
| O=c1c(O)c(O)sn1P | 0 |
| O=C1SN(P)C(=O)C1O | 0 |
| O=C=C(O)C(=O)N(P)S | 26 |

| isomer | energy |
|---|---|
| CC/C(C#N)=N/C#N | 0 |
| N#CC1(N=C=N)CC1 | 13 |
| [C-]#[N+]/C(CC)=N\C#N | 17 |
| N#C/N=C1/CCC1=N | 18 |
| N#C/N=C1\[C]NCC1 | 33 |

| isomer | energy |
|---|---|
| CC1=C(CCC#N)CN1 | 0 |
| C=C=NC(=C)C(=C)CN | 21 |
| C#CCN/C(C)=N/C=C | 21 |
| C=C=NC1(C)NCC1=C | 28 |

| isomer | energy |
|---|---|
| CN(C)C(=O)C(O)CO | 0 |
| CN(C)[C@@]1(O)OC[C@@H]1O | 27 |
| CN(C)C1(O)[C@@H](O)[C@@H]1O | 39 |

| isomer | energy |
|---|---|
| C/C=C/C(C)(C)CC | 0 |
| C/C=C(\C)C(C)CC | 0 |
| C=C(CC)C(C)CC | 1 |
| CC[C@@H]1C[C@@]1(C)CC | 7 |
| CCC(C)(C)C1CC1 | 9 |

| isomer | energy |
|---|---|
| CC#CC/C(C)=C\C | 0 |
| C=C(CC)CC#CC | 1 |
| C=C=CCC(=C)CC | 4 |
| C=C=C1CC1(C)CC | 17 |